Calculated reaction energies (gas phase, no zero-point energy; products apart; closed-shell steps only; machine-learned potential, ±0.6 kcal/mol)

reactant: CO[C@@H](C)[C@@](C)(N)S[C@@H](C)F
product: C=C[C@@](C)(N)S[C@@H](C)F.CO
reaction energy: 18.9 kcal/mol

reactant: CO[C@@H](C)[C@@](C)(N)S[C@@H](C)F
product: CC(=N)SC(C)F.CCOC
reaction energy: 16.3 kcal/mol

reactant: CO[C@@H](C)[C@@](C)(N)S[C@@H](C)F
product: COC(C)(C)[C@H](N)S[C@@H](C)F
reaction energy: 1.2 kcal/mol

---

reactant: CCC(C)(CN=N)OC
product: C=C(CC)OC.C=NN
reaction energy: 15.9 kcal/mol

reactant: CCC(C)(CN=N)OC
product: C=C(CC)CN=N.CO
reaction energy: 17.3 kcal/mol

reactant: CCC(C)(CN=N)OC
product: C.CCC1(C)CN=NO1
reaction energy: 2.0 kcal/mol

---

reactant: CC1=NC[SiH](N)/C1=C\N
product: CC1=NC[Si@@H](N)[C@H]1C=N
reaction energy: 7.3 kcal/mol

reactant: CC1=NC[SiH](N)/C1=C\N
product: C=N/C(C)=C1/[C@@H](N)[Si@H]1N
reaction energy: 56.3 kcal/mol

reactant: CC1=NC[SiH](N)/C1=C\N
product: CC1=NC[Si](N)=C1CN
reaction energy: 27.1 kcal/mol

reactant: CC1=NC[SiH](N)/C1=C\N
product: CC1=C(C=N)[SiH](N)CN1
reaction energy: 0.5 kcal/mol

---

reactant: C#CSN=C=C(F)NN
product: N#CC(F)(C=C=S)NN
reaction energy: -56.0 kcal/mol

reactant: C#CSN=C=C(F)NN
product: C#CS/N=C\C(F)=[NH+]/[NH-]
reaction energy: -0.1 kcal/mol

reactant: C#CSN=C=C(F)NN
product: C#CS/N=C\C(F)=N\N
reaction energy: -30.4 kcal/mol

reactant: C#CSN=C=C(F)NN
product: C#CSNC#CF.N=N
reaction energy: 47.6 kcal/mol

---

reactant: CC1=C(N)CCC1F
product: CC1=CCC=C1N.F
reaction energy: 12.9 kcal/mol

reactant: CC1=C(N)CCC1F
product: C[C@@H]1C(=N)CC[C@@H]1F
reaction energy: 1.1 kcal/mol

reactant: CC1=C(N)CCC1F
product: CC1=C(F)CCC1=N.[H][H]
reaction energy: 29.4 kcal/mol

reactant: CC1=C(N)CCC1F
product: C=C(N)/C(C)=C(\C)F
reaction energy: 17.9 kcal/mol

---

reactant: CC[C@@H](C)[C@@H](Cl)/C(Cl)=N/C
product: CC/C(C)=C/C(Cl)=N/C.Cl
reaction energy: 14.3 kcal/mol

reactant: CC[C@@H](C)[C@@H](Cl)/C(Cl)=N/C
product: C=N/C(Cl)=C\C(C)CC.Cl
reaction energy: 20.4 kcal/mol

reactant: CC[C@@H](C)[C@@H](Cl)/C(Cl)=N/C
product: CC[C@@H](CCl)[C@@H](Cl)/C=N/C
reaction energy: 5.5 kcal/mol